Calculated barriers (gas phase, no zero-point energy; machine-learned potential, ±0.7 kcal/mol)

C[C@H]1C[C@@H]1S[C:1]#C[S:2][CH2:3][NH2:4] → C[C@H]1C[C@@H]1S[CH:1]=C=[S:2].[CH2:3]=[NH:4] (fragmentation): broken S2–C3, N4–H5; formed C1–H5; barrier 32.0 kcal/mol

C[C@H:1]1[CH2:2][C@@H:3]1[S:4]C#[C:5]SCN → C/[CH:1]=[CH:3]/[CH2:2][C:5](=C=[S:4])SCN (rearrangement): broken C1–C2, C3–S4; formed C2–C5; barrier 51.8 kcal/mol

C[C@H:1]1C[C@@H:2]1[S:3]C#[C:4]SCN → C[C:1]1=[CH:2]C1.NCS[CH:4]=C=[S:3] (fragmentation): broken C1–H5, C2–S3; formed C4–H5; barrier 58.1 kcal/mol

C[C@H]1[CH2:1][C@@H:2]1[S:3]C#[C:4]SCN → CC1[CH:1]=[CH:2]1.NCS[CH:4]=C=[S:3] (fragmentation): broken C1–H5, C2–S3; formed C4–H5; barrier 63.5 kcal/mol